Calculated reaction energies (gas phase, electronic energies; reactants and products apart; closed-shell steps only; from a machine-learned potential)

# C#COC(C)=O.C=CO

| product | reaction energy (kcal/mol) | kind |
|---|---|---|
| C#COC(C)(O)CC=O | -13.1 ± 0.4 | addition |
| C=C(CC=O)OC(C)=O | -58.0 ± 0.4 | addition |
| C=C=O.CC(=O)CC=O | -35.1 ± 0.4 |  |
| C=COC(=C)OC(C)=O | -43.5 ± 0.4 | addition |

# C=C=C1OC(N)OC1=O

| product | reaction energy (kcal/mol) | kind |
|---|---|---|
| C=C=C(OC=N)C(=O)O | 7.1 ± 0.6 |  |
| C=C=C(O)C(=O)OC=N | 8.9 ± 0.6 |  |
| C=CC(=O)C(=O)OC=N | -8.1 ± 0.6 |  |
| C=CC(=C=O)OC(N)=O | -12.1 ± 0.6 |  |
| C=C=C(C=O)OC(N)=O | -3.9 ± 0.6 |  |

# COCC(=O)CCC(=O)C(C)(C)C

| product | reaction energy (kcal/mol) | kind |
|---|---|---|
| [CH]OCC(O)CCC(=O)C(C)(C)C | 56.5 ± 0.5 |  |
| CC(C)C.COCC(=O)CC=C=O | 32.5 ± 0.5 |  |

# O=C1CCCC(F)(F)O1

| product | reaction energy (kcal/mol) | kind |
|---|---|---|
| O=C(F)CCCC(=O)F | -1.0 ± 0.6 |  |
| O=C=CCCC(O)(F)F | 24.8 ± 0.6 |  |
| F.O=C1CCC=C(F)O1 | 26.0 ± 0.6 | loss of hydrogen fluoride |
| O=C(O)CCC=C(F)F | 19.4 ± 0.6 |  |
| C=CC(F)(F)OC(=C)O | 45.2 ± 0.6 |  |
| FC1(F)CCCO1.[C-]#[O+] | 19.1 ± 0.6 | loss of carbon monoxide |
| O=CC1CCC(F)(F)O1 | 19.3 ± 0.6 |  |

# CC(C)(N)CCC#N

| product | reaction energy (kcal/mol) | kind |
|---|---|---|
| CC1(C)CCC(=N)N1 | -5.7 ± 0.6 |  |
| CC(C)=CCC#N.N | 17.1 ± 0.6 | loss of ammonia |
| C=C(C)CCC#N.N | 17.3 ± 0.6 | loss of ammonia |
| C.CC(=N)CCC#N | 13.2 ± 0.6 | loss of methane |
| CC(C)(N)CC1C=N1 | 45.1 ± 0.6 |  |
| CC1(N)CCC(=N)C1 | 1.6 ± 0.6 |  |
| CC(C)=N.CCC#N | 16.1 ± 0.6 |  |

# C[C@H]1C[C@]2(C)CC[C@H]1C2

| product | reaction energy (kcal/mol) | kind |
|---|---|---|
| C=C1C[C@H](CC)[C@@H](C)C1 | 13.1 ± 0.4 |  |
| C=CC1CCC(C)(C)C1 | 14.9 ± 0.4 |  |

# C1CC2=C(O1)P2.CC1CPC1

| product | reaction energy (kcal/mol) | kind |
|---|---|---|
| CC1CP(C2OCCC2=P)C1 | -64.5 ± 0.8 |  |

# C#C[SiH3].Nc1ccccc1

| product | reaction energy (kcal/mol) | kind |
|---|---|---|
| NC1=C[C@H]2C=C[C@@H]1C=C2[SiH3] | -0.1 ± 0.7 | [4+2] cycloaddition |
| N=C1C=CC=CC1/C=C/[SiH3] | -2.9 ± 0.7 | addition |
| NC1=C[C@H]2C=C[C@@H]1C([SiH3])=C2 | -0.1 ± 0.7 | [4+2] cycloaddition |
| C=C([SiH3])C1C=CC=CC1=N | -2.1 ± 0.7 | addition |
| NC1=CC=CC(C=C=[SiH2])C1 | 27.9 ± 0.7 | addition |
| NC1=CCC(C=C=[SiH2])C=C1 | 30.5 ± 0.7 | addition |
| NC1(C#C[SiH3])C=CCC=C1 | 13.8 ± 0.7 | addition |
| [SiH3]/C=C/Nc1ccccc1 | -30.7 ± 0.7 |  |

# C#CC(=O)O.CN=[N+]=[N-]

| product | reaction energy (kcal/mol) | kind |
|---|---|---|
| Cn1cc(C(=O)O)nn1 | -75.2 ± 0.6 | [3+2] cycloaddition |
| Cn1nncc1C(=O)O | -76.3 ± 0.6 | [3+2] cycloaddition |
| C#CC1(O)N=NN(C)O1 | 28.8 ± 0.6 | [3+2] cycloaddition |

# C/C=C/OCCC

| product | reaction energy (kcal/mol) | kind |
|---|---|---|
| C=CC.CCC=O | 7.5 ± 0.3 | loss of propene |
| C/C=C/O.C=CC | 16.2 ± 0.3 | loss of propene |

# C#CC(N)=O.C=CC(=C)OC

| product | reaction energy (kcal/mol) | kind |
|---|---|---|
| COC1=CCC(C(N)=O)=CC1 | -64.7 ± 0.8 | [4+2] cycloaddition |
| C=C(OC)C1C=C=C(N)OC1 | 5.9 ± 0.8 | [4+2] cycloaddition |
| C#CC1(N)CC(OC)=CCO1 | -9.9 ± 0.8 | [4+2] cycloaddition |
| C#CC(=N)OC(C)C(=C)OC | -2.2 ± 0.8 | addition |

# COC1SC1=O.Cn1[pH]ccc1=S

| product | reaction energy (kcal/mol) | kind |
|---|---|---|
| CO[C@H]1S[C@@H]1Op1ccc(=S)n1C | -31.9 ± 0.9 | addition |
| CO[C@H]1S[C@]12OSC1=C[C@H]2PN1C | 44.7 ± 0.9 | [4+2] cycloaddition |